Easiest reactions found, calculated (electronic energies, gas phase; reactants and products apart; closed-shell steps only)

O=C(S)C(=O)Cl.O=C1C(F)=C1S
* O=C1C(=S)[C@@]1(F)[C@](O)(Cl)C(=O)S, ΔE +4 ± 1 kcal/mol; activation energy 36 ± 1 kcal/mol  (addition)
* O=C(Cl)C(=S)O[C@@]1(S)C(=O)[C@@H]1F, ΔE +2 ± 1 kcal/mol; activation energy 36 ± 1 kcal/mol  (addition)
* O=C1C(=S)[C@@]1(F)[C@@](O)(Cl)C(=O)S, ΔE +4 ± 1 kcal/mol; activation energy 37 ± 1 kcal/mol  (addition)

CS/C=C/C(O)C(C)C
* C=CC.CSC/C=C/O, ΔE +25 ± 1 kcal/mol; activation energy 61 ± 1 kcal/mol  (loss of propene)
* CSC[C@@H]1O[C@H]1C(C)C, ΔE +9 ± 1 kcal/mol; activation energy 71 ± 1 kcal/mol
* C=CSC.CC(C)C=O, ΔE +13 ± 1 kcal/mol; activation energy 72 ± 2 kcal/mol
* CSC=C=CC(C)C.O, ΔE +24 ± 1 kcal/mol; activation energy 80 ± 1 kcal/mol  (loss of water)
* CCC.CS/C=C/C=O, ΔE +8 ± 1 kcal/mol; activation energy 87 ± 1 kcal/mol

C=NO/C(C)=C(\OC)C([SiH3])S
* C=N[C@@](OC)(C(C)=O)[C@@H]([SiH3])S, ΔE -42 ± 1 kcal/mol; activation energy 21 ± 2 kcal/mol  ([1,3] shift of a group)
* C=NOC(=C)/C(=C\S)OC.[SiH4], ΔE +29 ± 1 kcal/mol; activation energy 69 ± 1 kcal/mol

O=C(O)/C=C\C(O)[SiH3]
* OC1=CCC(O)[SiH2]O1, ΔE -22 ± 1 kcal/mol; activation energy 42 ± 1 kcal/mol
* C=CC(O)[SiH3].O=C=O, ΔE -2 ± 1 kcal/mol; activation energy 72 ± 1 kcal/mol  (loss of carbon dioxide)
* C=CC(=O)O.O=C[SiH3], ΔE +22 ± 1 kcal/mol; activation energy 79 ± 1 kcal/mol

CC1=C(N)C=C(ON)C1
* CC1=CC(ON)C=C1N, ΔE +4 ± 1 kcal/mol; activation energy 37 ± 1 kcal/mol  ([1,5] hydrogen shift)
* CC1C=C(ON)C=C1N, ΔE 0 ± 1 kcal/mol; activation energy 39 ± 1 kcal/mol  ([1,5] hydrogen shift)
* CC1=C(N)C=C([NH2+][O-])C1, ΔE +21 ± 1 kcal/mol; activation energy 80 ± 2 kcal/mol  ([1,2] shift of a group)
* C[C@@]12C[C@]1(ON)CC2=N, ΔE +29 ± 1 kcal/mol; activation energy 87 ± 1 kcal/mol

C=CC(CCO)SC#N
* OCC/C=C/CN=C=S, ΔE -2 ± 1 kcal/mol; activation energy 25 ± 1 kcal/mol  ([3,3] sigmatropic shift)
* C=C=CCCO.N=C=S, ΔE +28 ± 1 kcal/mol; activation energy 58 ± 1 kcal/mol
* C[C@@H]1OCC[C@H]1SC#N, ΔE -12 ± 1 kcal/mol; activation energy 58 ± 1 kcal/mol
* C/C=C/SC#N.C=CO, ΔE +22 ± 1 kcal/mol; activation energy 61 ± 2 kcal/mol
* OCC[C@@H]1C[C@@H]1N=C=S, ΔE +4 ± 1 kcal/mol; activation energy 66 ± 1 kcal/mol

C[C@@H](Cl)[C@@H]1C[C@@]1(C)Br
* C=C(C)[C@H](Br)[C@@H](C)Cl, ΔE -8 ± 1 kcal/mol; activation energy 49 ± 2 kcal/mol
* C=C[C@@H]1C[C@@]1(C)Br.Cl, ΔE +20 ± 1 kcal/mol; activation energy 52 ± 1 kcal/mol  (loss of hydrogen chloride)
* Br.C=C1C[C@H]1[C@@H](C)Cl, ΔE +31 ± 1 kcal/mol; activation energy 63 ± 1 kcal/mol  (loss of hydrogen bromide)
* C/C=C1/CC1(C)Br.Cl, ΔE +28 ± 1 kcal/mol; activation energy 65 ± 1 kcal/mol  (loss of hydrogen chloride)
* Br.CC1=C[C@H]1[C@@H](C)Cl, ΔE +41 ± 1 kcal/mol; activation energy 67 ± 1 kcal/mol  (loss of hydrogen bromide)
* C[C@@]1(Br)C[C@H]1CCCl, ΔE +3 ± 1 kcal/mol; activation energy 74 ± 1 kcal/mol
* C[C@@H]1[C@H](Br)[C@H]1[C@@H](C)Cl, ΔE +1 ± 1 kcal/mol; activation energy 90 ± 1 kcal/mol

CC(=O)O/C=C\CO
* CC(=O)OC/C=C\O, ΔE -9 ± 1 kcal/mol; activation energy 47 ± 1 kcal/mol
* C=CC=O.CC(=O)O, ΔE +1 ± 1 kcal/mol; activation energy 55 ± 1 kcal/mol  (loss of acetic acid)
* CC=O.O=C/C=C/O, ΔE +20 ± 1 kcal/mol; activation energy 58 ± 1 kcal/mol  (loss of acetaldehyde)
* CC=O.O=C/C=C\O, ΔE +23 ± 1 kcal/mol; activation energy 58 ± 1 kcal/mol  (loss of acetaldehyde)
* C=C=O.O=CCCO, ΔE +26 ± 1 kcal/mol; activation energy 65 ± 1 kcal/mol  (loss of ketene)
* C=C=O.O/C=C\CO, ΔE +34 ± 1 kcal/mol; activation energy 70 ± 1 kcal/mol  (loss of ketene)
* CC(=O)OCC1CO1, ΔE +11 ± 1 kcal/mol; activation energy 78 ± 1 kcal/mol
* C=COC(C)=O.C=O, ΔE +19 ± 1 kcal/mol; activation energy 89 ± 1 kcal/mol  (loss of formaldehyde)